Isomers, calculated energies in kcal/mol (gas phase, no zero-point energy; best shapes found; ±0.5 kcal/mol)

[SiH3]/C=C\CCC=S < C=CSC([SiH3])C=C < C=CS[C@H]1[SiH2][C@H]1C < C=C[C-]([SiH3])/[S+]=C\C < C=CC1[SiH2][S+]1[CH-]C
0.0, 2.9, 10.5, 22.6, 47.0

---

O=C(O)CC1=CCC(CF)CS1 < C=CC(CC(=O)O)S/C=C/CF < OC1(O)CC=C(S/C=C/CF)C1
0.0, 25.3, 30.4